Calculated reaction energies (gas phase, electronic energies; relative to separate molecules; products apart, ions in contact; closed-shell steps only; ±0.7 kcal/mol)

**CN(C)C.CP(C)CN=C=O**
- CN(C)C/C(O)=N\CP(C)C: energy change -5.4 kcal/mol  (addition)

---

**CCCN=C=O.CN(C)C**
- C=CC.C[NH+](C)C.N#C[O-]: energy change 16.4 kcal/mol  (loss of propene)
- CCC/N=C(/O)CN(C)C: energy change -3.0 kcal/mol  (addition)
- C.CCC(N=C=O)N(C)C: energy change -8.7 kcal/mol